Isomers, calculated energies in kcal/mol (gas phase, no zero-point energy; best shapes found)

CC[C@]1(O)NO/C(=N\C)[C@@H]1C < CC/C(O)=C(C)\C(=N\C)ON < C/C=C(O)/C(C)=C(\NC)ON < C=C(O)/C(C)=C(/ON)N(C)C < CN/C(ON)=C(/C)C1(O)CC1
0.0, 20.5 ± 0.8, 27.4 ± 0.8, 36.5 ± 0.8, 41.0 ± 0.8

CC(S)C(=N)N(O)CC=O < CC(S)C1=NOCCN1O < C=CON/C(=N/O)C(C)S < C=CN(O)[C@H](N=O)[C@H](C)S < C=CN(O)[C@H](N=O)[C@@H](C)S
0.0, 30.1 ± 0.7, 45.1 ± 0.7, 58.5 ± 0.7, 61.3 ± 0.7

CCCCC(=O)OP < OC1(OP)CCCC1 < CCCCC1(O)OP1 < CCC/C=C(/O)OP
0.0, 8.8 ± 0.6, 25.6 ± 0.6, 26.6 ± 0.6

C=C(F)C/C(C)=C\C < C=CC(C)(F)C(=C)C < C=C[C@]1(C)C[C@]1(C)F
0.0, 0.9 ± 0.6, 10.4 ± 0.6

CC1=CC=C/C1=C\F < CC1=CC=C/C1=C/F < C=C1C(C)=CC=C1F < C=C1C=CC=C1CF < CC1=CC=C=C1CF
0.0, 0.1 ± 2.1, 2.2 ± 2.1, 2.5 ± 2.1, 72.3 ± 2.1

C=C[C@]12CCP[C@@]1(Cl)S2 < C=C=C1CCPC1(S)Cl < CC#CCCPC(=S)Cl < C=C=C1CC[PH2](Cl)C1=S
0.0, 19.5 ± 0.6, 28.6 ± 0.6, 31.1 ± 0.6

[O-]C1=C[NH+]=CC=CC1O < N=C/C(O)=C(\O)C1C=C1 < N=CC(=O)C(O)C1C=C1 < N=C/C(=C\O)OC1C=C1
0.0, 40.1 ± 0.6, 41.2 ± 0.6, 50.9 ± 0.6

CSCOC1=NC=CC1 < C=C1CC(OCSC)=N1 < C#C/N=C(\C)OCSC < C=C=NC(=C)OCSC < CSCOC1=N[C]CC1
0.0, 23.4 ± 0.6, 30.9 ± 0.6, 35.6 ± 0.6, 57.2 ± 0.6

[NH2+]=C(CCl)O[B-](F)(F)F < NC(F)(CCl)OB(F)F < [NH3+]/C(=C\Cl)O[B-](F)(F)F
0.0, 27.3 ± 0.6, 29.7 ± 0.6

CN/N=C(/N)C(C)(C)Cl < C/N=N/C(N)C(C)(C)Cl < C=NNC(N)C(C)(C)Cl
0.0, 0.1 ± 0.6, 1.1 ± 0.6